Calculated reactions, lowest barriers found (gas phase, electronic energies; products apart; closed-shell steps only)

reaction, reaction energy, barrier (kcal/mol)
OB(O)C1OCOO1 >> C=O.O=COB(O)O  -87.0 ± 0.6  26.3 ± 0.6
CC(C)(C)C1OCOO1 >> CC(C)(C)C=O.O=CO  -62.7 ± 0.4  44.2 ± 0.4
CC(C)(C)C1OCOO1 >> C=O.CC(C)(C)C(=O)O  -60.4 ± 0.4  44.9 ± 0.4
[SiH3]C1OCOO1 >> C=O.O=CO[SiH3]  -84.5 ± 0.4  23.7 ± 2.0
[SiH3]C1OCOO1 >> O=COCO[SiH3]  -100.4 ± 0.4  24.5 ± 2.0
[SiH3]C1OCOO1 >> O=COC(O)[SiH3]  -71.9 ± 0.4  33.1 ± 2.0